Calculated reaction energies (gas phase, electronic energies; products apart; closed-shell steps only; machine-learned potential)

**C[C@@H]1CNN[C@@H](C)[Si@H]1Br**
→ CC(=N)[Si@@H](Br)[C@H](C)CN: ΔE = -60 ± 3 kJ/mol
→ C=NN[C@@H](C)[Si@@H](Br)CC: ΔE = 34 ± 3 kJ/mol


**O=C(NF)C1CCC=N1**
→ [O-]/C(=N\F)C1CCC=[NH+]1: ΔE = 107 ± 3 kJ/mol  ([1,4] hydrogen shift)
→ O/C(=N/F)C1CCC=N1: ΔE = 18 ± 3 kJ/mol  ([1,3] hydrogen shift)
→ O=C(F)NC1CCC=N1: ΔE = -254 ± 3 kJ/mol
→ C1=CN=CC1.O=CNF: ΔE = 133 ± 3 kJ/mol
→ O=C1NN2[C@@H](F)CC[C@@H]12: ΔE = -82 ± 3 kJ/mol
→ O=C1C2CCCN2N1F: ΔE = 119 ± 3 kJ/mol


**C[SiH](C)C**
→ C=[Si](C)C.[H][H]: ΔE = 238 ± 1 kJ/mol  (loss of hydrogen)
→ C.C=[SiH]C: ΔE = 215 ± 1 kJ/mol  (loss of methane)
→ CC[SiH2]C: ΔE = 56 ± 1 kJ/mol


**C#CC(C(=O)N=O)=C(C)C**
→ C=C=C(C(=C)C)C(=O)N=O: ΔE = -2 ± 9 kJ/mol  ([1,5] hydrogen shift)